Computed reactions, easiest found (gas phase, no zero-point energy; reactants and products apart)

Start: C=CC(=C)OC.O=C/C=C/CF
- COC1=CC[C@H](C=O)[C@@H](CF)C1: Ea = 16.9 ± 0.8 kcal/mol; energy change -42.3 ± 0.8 kcal/mol
- COC1=CC[C@H](CF)[C@@H](C=O)C1: Ea = 18.4 ± 0.8 kcal/mol; energy change -42.8 ± 0.8 kcal/mol
- C=C(OC)[C@H]1COC=C[C@H]1CF: Ea = 25.6 ± 0.8 kcal/mol; energy change -25.7 ± 0.8 kcal/mol
- C=C(OC)[C@H](C)[C@H](C=C=O)CF: Ea = 41.4 ± 0.9 kcal/mol; energy change -21.2 ± 0.8 kcal/mol
- CO/C(C)=C/CC(=O)/C=C/CF: Ea = 41.7 ± 0.8 kcal/mol; energy change -27.9 ± 0.8 kcal/mol
- C=C=C(CC(C=O)CCF)OC: Ea = 47.9 ± 0.8 kcal/mol; energy change -6.4 ± 0.8 kcal/mol

---

Start: C#N.NCc1ccncc1
- NCC1=C[C@@H]2N=C[C@H]1C=N2: Ea = 39.7 ± 0.7 kcal/mol; energy change 14.3 ± 0.7 kcal/mol
- NCC1=C[C@H]2C=N[C@@H]1C=N2: Ea = 40.4 ± 0.7 kcal/mol; energy change 14.7 ± 0.7 kcal/mol
- N=CC1C=NC=C/C1=C\N: Ea = 47.8 ± 0.7 kcal/mol; energy change 14.7 ± 0.7 kcal/mol
- C=NC1C=NC=C/C1=C\N: Ea = 48.7 ± 0.7 kcal/mol; energy change 22.5 ± 0.7 kcal/mol
- N=CNCc1ccncc1: Ea = 51.2 ± 0.7 kcal/mol; energy change -16.6 ± 0.7 kcal/mol
- NCC12C=CN(C=C1)C=N2: Ea = 54.2 ± 0.7 kcal/mol; energy change 35.5 ± 0.7 kcal/mol
- N=CC1C=C(CN)C=C=N1: Ea = 100.0 ± 0.9 kcal/mol; energy change 63.0 ± 0.8 kcal/mol
- N=CN1C=C=C(CN)C=C1: Ea = 100.9 ± 0.7 kcal/mol; energy change 48.0 ± 0.7 kcal/mol

---

Start: C/C=C/C=O.CBC
- CCC(C=O)B(C)C: Ea = 2.5 ± 0.6 kcal/mol; energy change -29.3 ± 0.6 kcal/mol
- CBC(C=O)C(C)C: Ea = 20.8 ± 0.6 kcal/mol; energy change -18.1 ± 0.6 kcal/mol

---

Start: S[C@H]1[C@H]2CCO[C@@H]12
- C1=COCC1.C=S: Ea = 51.9 ± 0.5 kcal/mol; energy change 16.5 ± 0.5 kcal/mol
- S=CC1CCCO1: Ea = 57.2 ± 0.6 kcal/mol; energy change -10.4 ± 0.5 kcal/mol
- S/C=C1/CCCO1: Ea = 63.4 ± 2.1 kcal/mol; energy change -16.4 ± 0.5 kcal/mol
- S=CC1CCOC1: Ea = 73.3 ± 0.5 kcal/mol; energy change -9.2 ± 0.5 kcal/mol
- C=C[C@H]1[C@@H](O)[C@H]1S: Ea = 84.4 ± 0.5 kcal/mol; energy change 7.2 ± 0.5 kcal/mol

---

Start: C=COC.C[Si](C)(C)/C=C/C=O
- CO[C@H]1C[C@@H]([Si](C)(C)C)C=CO1: Ea = 18.7 ± 0.8 kcal/mol; energy change -30.0 ± 0.8 kcal/mol
- COC(C)OC=C=C[Si](C)(C)C: Ea = 50.3 ± 0.8 kcal/mol; energy change 1.2 ± 0.8 kcal/mol
- COCCOC=C=C[Si](C)(C)C: Ea = 60.9 ± 0.8 kcal/mol; energy change 11.3 ± 0.8 kcal/mol
- COC(C)C[Si](C)(C)/C=C/C=O: Ea = 84.0 ± 2.2 kcal/mol; energy change -22.2 ± 0.8 kcal/mol

---

Start: C#C/C=C\C=O.C=[N+]=[N-]
- C#C[C@H]1N=NC[C@H]1C=O: Ea = 11.4 ± 0.7 kcal/mol; energy change -29.4 ± 0.6 kcal/mol
- O=C/C=C\C1=CCN=N1: Ea = 12.8 ± 0.6 kcal/mol; energy change -54.0 ± 0.6 kcal/mol
- C#C[C@H]1CN=N[C@H]1C=O: Ea = 12.8 ± 0.7 kcal/mol; energy change -29.1 ± 0.6 kcal/mol
- O=C/C=C\C1=CN=NC1: Ea = 15.7 ± 0.6 kcal/mol; energy change -52.9 ± 0.6 kcal/mol
- C#C/C=C\C1N=NCO1: Ea = 18.9 ± 0.6 kcal/mol; energy change -21.2 ± 0.6 kcal/mol
- C=N/N=C/c1ccco1: Ea = 27.4 ± 0.7 kcal/mol; energy change -57.2 ± 0.7 kcal/mol

---

Start: CC(=O)O/C=C/C=O.CN
- CNC(/C=C\O)OC(C)=O: Ea = 11.5 ± 0.7 kcal/mol; energy change -17.8 ± 0.7 kcal/mol
- CNC(O)/C=C/OC(C)=O: Ea = 29.4 ± 0.7 kcal/mol; energy change -8.7 ± 0.7 kcal/mol
- C=COC(C)=O.CNC=O: Ea = 61.7 ± 0.7 kcal/mol; energy change -11.6 ± 0.7 kcal/mol

---

Start: Cl.N/C=C/C=O
- NC(Cl)/C=C\O: Ea = -1.0 ± 0.4 kcal/mol; energy change -4.5 ± 0.4 kcal/mol
- N/C=C/C(O)Cl: Ea = 12.4 ± 0.4 kcal/mol; energy change -3.1 ± 0.4 kcal/mol
- Cl.N=CCC=O: Ea = 12.8 ± 0.4 kcal/mol; energy change 7.4 ± 0.4 kcal/mol
- N[C@H]1[C@H](O)[C@@H]1Cl: Ea = 39.7 ± 0.4 kcal/mol; energy change 13.7 ± 0.4 kcal/mol
- NCC(Cl)C=O: Ea = 54.9 ± 0.4 kcal/mol; energy change -5.5 ± 0.4 kcal/mol